Computed reactions, easiest found (gas phase, no zero-point energy; relative to separate molecules; products apart, ions in contact; closed-shell steps only)

reactant: C=C/C(C)=C(/O)C(F)C(=C)C
product: CC1=C(O)C(F)=C(C)CCC1
barrier: 233 ± 3 kJ/mol
reaction energy: -73 ± 3 kJ/mol

---

reactant: C[C@H]1NO[C@@]2(Cl)C(=O)CS[C@@H]12
product: CC1NOC2=C1SCC2=O.Cl
barrier: 186 ± 3 kJ/mol
reaction energy: 65 ± 3 kJ/mol

reactant: C[C@H]1NO[C@@]2(Cl)C(=O)CS[C@@H]12
product: C[C@H]1NO[C@@]2(Cl)C(O)=CS[C@@H]12
barrier: 324 ± 3 kJ/mol
reaction energy: 21 ± 3 kJ/mol

reactant: C[C@H]1NO[C@@]2(Cl)C(=O)CS[C@@H]12
product: O[C@@]12CS[C@H]3[C@@H](C1)NO[C@]32Cl
barrier: 361 ± 3 kJ/mol
reaction energy: 10 ± 3 kJ/mol

---

reactant: CP(=[NH2+])=C([O-])F.CSCCS
product: CSCCSC(O)(F)P(C)N
barrier: 168 ± 3 kJ/mol
reaction energy: -8 ± 3 kJ/mol

reactant: CP(=[NH2+])=C([O-])F.CSCCS
product: CP=N.CSCCS.O=CF
barrier: 222 ± 3 kJ/mol
reaction energy: 146 ± 3 kJ/mol

reactant: CP(=[NH2+])=C([O-])F.CSCCS
product: CSCCSP(C)N.O=CF
barrier: 240 ± 3 kJ/mol
reaction energy: -39 ± 3 kJ/mol

---

reactant: CCSC(=C=O)C(C)C
product: C=C.CC(C)C(=S)C=O
barrier: 232 ± 3 kJ/mol
reaction energy: 103 ± 3 kJ/mol

reactant: CCSC(=C=O)C(C)C
product: CC(C)C#CO.CC=S
barrier: 270 ± 3 kJ/mol
reaction energy: 226 ± 3 kJ/mol

reactant: CCSC(=C=O)C(C)C
product: CC(C)C=C=O.CC=S
barrier: 291 ± 3 kJ/mol
reaction energy: 100 ± 3 kJ/mol

reactant: CCSC(=C=O)C(C)C
product: CCC1(C(C)C)SC1=O
barrier: 304 ± 3 kJ/mol
reaction energy: -22 ± 3 kJ/mol

---

reactant: CC(=N)[C@H]1[C@H]2N[C@@H](C)[C@H]21
product: CC(=N)C1=CNC(C)C1
barrier: 168 ± 3 kJ/mol
reaction energy: -183 ± 3 kJ/mol

---

reactant: BrC1=C2SC12.CCC(N)(O)O
product: CCC(O)(O)[NH2+]C1=C(Br)[CH-]S1
barrier: 26 ± 9 kJ/mol
reaction energy: -137 ± 3 kJ/mol

reactant: BrC1=C2SC12.CCC(N)(O)O
product: C[C@H]([C@@H]1SC=C1Br)C(N)(O)O
barrier: 89 ± 4 kJ/mol
reaction energy: -336 ± 3 kJ/mol

reactant: BrC1=C2SC12.CCC(N)(O)O
product: NC(O)(O)CCC1SC=C1Br
barrier: 89 ± 4 kJ/mol
reaction energy: -336 ± 3 kJ/mol

---

reactant: C/C=C(/Cl)C(=O)SC
product: C=S.CCC(Cl)=C=O
barrier: 247 ± 2 kJ/mol
reaction energy: 188 ± 2 kJ/mol

---

reactant: CC(C)(N)OS.S=C=C1CCO1
product: CC(C)(N)O[S-].[S+]#CC1CCO1
barrier: 112 ± 9 kJ/mol
reaction energy: 101 ± 9 kJ/mol